Computed reactant, transition state and product (gas phase, electronic energies; ±0.7 kcal/mol)

C#CC1(S)CCCOP1C → C#CC1([S-])CCC[O+]=[PH]1C ([1,3] hydrogen shift)

Reactant (Å):
C -0.477 1.367 -2.872
C -0.140 0.664 -1.951
C 0.275 -0.153 -0.824
S 1.538 -1.368 -1.373
C -0.908 -0.942 -0.239
C -0.522 -1.855 0.931
C 0.487 -1.198 1.871
O 0.320 0.223 1.847
P 1.018 0.949 0.540
C -0.122 2.369 0.493
H -0.771 1.971 -3.695
H 2.519 -0.475 -1.549
H -1.645 -0.210 0.094
H -1.374 -1.525 -1.034
H -0.106 -2.793 0.563
H -1.434 -2.097 1.476
H 1.510 -1.450 1.576
H 0.337 -1.512 2.899
H -0.001 2.901 1.436
H 0.151 3.034 -0.324
H -1.161 2.060 0.388

Transition state (Å), 28.5 kcal/mol above it:
C -0.778 1.312 -2.953
C -0.363 0.605 -2.068
C 0.125 -0.212 -0.969
S 1.623 -1.187 -1.373
C -1.016 -1.006 -0.307
C -0.550 -1.933 0.817
C 0.479 -1.310 1.766
O 0.471 0.141 1.696
P 0.938 0.808 0.321
C 0.235 2.459 0.536
H -1.129 1.908 -3.759
H 2.224 0.166 -0.272
H -1.751 -0.290 0.074
H -1.515 -1.594 -1.076
H -0.099 -2.821 0.378
H -1.430 -2.246 1.380
H 1.481 -1.657 1.525
H 0.258 -1.531 2.805
H 0.672 2.916 1.422
H 0.460 3.059 -0.344
H -0.845 2.372 0.657

Product (Å), at 16.2 kcal/mol:
C -0.611 1.282 -3.037
C -0.260 0.580 -2.119
C 0.167 -0.232 -0.992
S 1.601 -1.316 -1.306
C -1.030 -0.947 -0.319
C -0.623 -1.900 0.813
C 0.529 -1.423 1.699
O 0.713 0.027 1.649
P 0.904 0.770 0.280
C 0.131 2.353 0.604
H -0.901 1.862 -3.877
H 2.236 1.027 -0.017
H -1.742 -0.198 0.042
H -1.534 -1.515 -1.100
H -0.308 -2.843 0.373
H -1.507 -2.088 1.423
H 1.462 -1.878 1.387
H 0.339 -1.613 2.751
H 0.582 2.800 1.488
H 0.280 3.001 -0.258
H -0.936 2.211 0.771

Changing bonds at start, saddle and product (Å; atoms numbered as listed): S4–H12 1.34, 1.85, 2.75; P9–H12 2.94, 1.55, 1.39